Computed reactions and their energies (electronic energies, gas phase; reactants and products apart; closed-shell steps only; ±2 kJ/mol)

CCOC[C@@H]1C[C@@]1(N)S
- CCOCC1CC1=N.S: energy change 129 kJ/mol  (loss of hydrogen sulfide)
- CCOCC(C)C(N)=S: energy change -117 kJ/mol

* * *

C=C1NC1NC.CPCl
- CNC1C2C[PH](C)(Cl)N21: energy change -82 kJ/mol

* * *

CN1CC=CC1
- Cn1cccc1.[H][H]: energy change 21 kJ/mol  (loss of hydrogen)
- C=CC1CN1C: energy change 85 kJ/mol  ([1,3] shift of a group)

* * *

C=C(Br)C(O)OC
- C=C(Br)C=O.CO: energy change 54 kJ/mol  (loss of methanol)
- C/C(Br)=C/O.C=O: energy change 40 kJ/mol  (loss of formaldehyde)
- C/C(Br)=C\O.C=O: energy change 58 kJ/mol  (loss of formaldehyde)
- CO[C@@H]1O[C@@]1(C)Br: energy change 35 kJ/mol
- Br.C#CC(O)OC: energy change 149 kJ/mol  (loss of hydrogen bromide)
- CO[C@@H]1O[C@]1(C)Br: energy change 42 kJ/mol
- Br.C=C=C(O)OC: energy change 142 kJ/mol  (loss of hydrogen bromide)